[1,5] hydrogen shift, calculated (gas phase, no zero-point energy; closed-shell steps only; from a machine-learned potential, ±0.6 kcal/mol)

barrier, reaction energy in kcal/mol
- C=C=N/C(O)=C(\C)C=O → C=C=NC(=O)/C(C)=C\O: 1.5, -5.8
- C=NC(CCC)=C(C)C → C=C(C)/C(CCC)=N\C: 36.6, -0.5
- C=C=C1SC(C)N(O)CC1=C → C#CC1=C(C)CN(O)C(C)S1: 47.7, -3.6
- OCc1ncc[nH]1 → OCC1=NCC=N1: 52.1, 14.2
- OCc1ncc[nH]1 → OCC1N=CC=N1: 54.0, 16.8
- CNC(C)(Br)C1=NCN1 → C[NH2+]C(C)(Br)C1=N[CH-]N1: 76.4, 60.7